Lowest calculated barriers found (gas phase, electronic energies; relative to separate molecules; products apart, ions in contact; closed-shell steps only)

reactant: C[C@H]1C[C@@H]1NC=O
product: C[C@H]1C[C@@H]1/N=C/O
reaction energy: +10.5 ± 0.5 kcal/mol
barrier: 46.9 ± 0.5 kcal/mol

reactant: C[C@H]1C[C@@H]1NC=O
product: C=CC(C)OC=N
reaction energy: +8.8 ± 0.5 kcal/mol
barrier: 64.9 ± 0.5 kcal/mol

reactant: C[C@H]1C[C@@H]1NC=O
product: C/C=C/COC=N
reaction energy: +9.2 ± 0.5 kcal/mol
barrier: 69.1 ± 0.6 kcal/mol

reactant: C[C@H]1C[C@@H]1NC=O
product: CC1=CC1.N=CO
reaction energy: +53.2 ± 0.5 kcal/mol
barrier: 78.0 ± 0.6 kcal/mol

reactant: C[C@H]1C[C@@H]1NC=O
product: C[C@H]1C[C@@H]1N.[C-]#[O+]
reaction energy: +14.1 ± 0.5 kcal/mol
barrier: 85.7 ± 0.5 kcal/mol


reactant: CC(OO)[N+](=O)[O-]
product: C/C=[O+]/[O-].O=NO
reaction energy: +45.8 ± 0.5 kcal/mol
barrier: 35.1 ± 0.5 kcal/mol

reactant: CC(OO)[N+](=O)[O-]
product: C=COO.O=NO
reaction energy: +23.3 ± 0.5 kcal/mol
barrier: 45.4 ± 0.5 kcal/mol

reactant: CC(OO)[N+](=O)[O-]
product: CC(OO)ON=O
reaction energy: -1.0 ± 0.5 kcal/mol
barrier: 49.5 ± 0.5 kcal/mol


reactant: F[C@]12C=C[C@H]1O2.O=C1CC1OP
product: F[C@]12C[C@H](OC3=C(OP)C3)[C@H]1O2
reaction energy: -18.0 ± 0.8 kcal/mol
barrier: 36.5 ± 0.9 kcal/mol

reactant: F[C@]12C=C[C@H]1O2.O=C1CC1OP
product: F[C@@]12O[C@@H]1C[C@@H]2OC1=C(OP)C1
reaction energy: -17.4 ± 0.8 kcal/mol
barrier: 45.1 ± 0.9 kcal/mol


reactant: C[C@H]1[C@H](N)CCN1C
product: CC1C=CCN1C.N
reaction energy: +16.2 ± 0.6 kcal/mol
barrier: 73.6 ± 0.6 kcal/mol

reactant: C[C@H]1[C@H](N)CCN1C
product: CCN(C)C(C)C=N
reaction energy: +14.8 ± 0.6 kcal/mol
barrier: 97.4 ± 0.6 kcal/mol

reactant: C[C@H]1[C@H](N)CCN1C
product: CCN(C)CCC=N
reaction energy: +15.9 ± 0.6 kcal/mol
barrier: 100.0 ± 0.6 kcal/mol


reactant: C=C(C[C@H](C)OC)[C@H](F)P
product: C=C(C=P)CC(C)OC.F
reaction energy: +6.8 ± 0.7 kcal/mol
barrier: 53.2 ± 0.7 kcal/mol

reactant: C=C(C[C@H](C)OC)[C@H](F)P
product: C=C(C)C(F)P.C=COC
reaction energy: +22.2 ± 0.7 kcal/mol
barrier: 60.2 ± 0.7 kcal/mol

reactant: C=C(C[C@H](C)OC)[C@H](F)P
product: C.C=C(/C=C/OC)C(F)P
reaction energy: +17.7 ± 0.7 kcal/mol
barrier: 94.5 ± 2.1 kcal/mol

reactant: C=C(C[C@H](C)OC)[C@H](F)P
product: C=C(CC(C)OC)PCF
reaction energy: -0.6 ± 0.7 kcal/mol
barrier: 116.6 ± 2.1 kcal/mol


reactant: C=C1NC1(F)N=O
product: C=C([NH-])C(F)=[N+]=O
reaction energy: +3.6 ± 2.1 kcal/mol
barrier: 28.5 ± 2.1 kcal/mol

reactant: C=C1NC1(F)N=O
product: C=C1NC(F)=NO1
reaction energy: -51.2 ± 0.5 kcal/mol
barrier: 35.4 ± 0.5 kcal/mol

reactant: C=C1NC1(F)N=O
product: C=C=N/C(F)=[NH+]/[O-]
reaction energy: -16.6 ± 0.5 kcal/mol
barrier: 42.0 ± 0.5 kcal/mol

reactant: C=C1NC1(F)N=O
product: C=C1[N-]C1(F)[NH+]=O
reaction energy: +22.5 ± 2.1 kcal/mol
barrier: 44.2 ± 0.5 kcal/mol

reactant: C=C1NC1(F)N=O
product: C#CN/C(F)=N/O
reaction energy: -16.8 ± 0.5 kcal/mol
barrier: 53.6 ± 0.5 kcal/mol

reactant: C=C1NC1(F)N=O
product: O=NCC1=C(F)N1
reaction energy: +37.6 ± 0.5 kcal/mol
barrier: 56.6 ± 2.1 kcal/mol


reactant: ClC1C=COC1.SC#CC#CBr
product: S=C=C(C#CBr)[C@H]1C[C@@H](Cl)CO1
reaction energy: -32.1 ± 0.8 kcal/mol
barrier: 12.7 ± 0.8 kcal/mol

reactant: ClC1C=COC1.SC#CC#CBr
product: S=C=C(C#CBr)[C@H]1COC[C@@H]1Cl
reaction energy: -31.2 ± 0.8 kcal/mol
barrier: 21.5 ± 0.8 kcal/mol

reactant: ClC1C=COC1.SC#CC#CBr
product: SC1=C=C=C(Br)[C@@H]2[C@H]1OC[C@H]2Cl
reaction energy: -12.2 ± 0.8 kcal/mol
barrier: 25.5 ± 0.8 kcal/mol

reactant: ClC1C=COC1.SC#CC#CBr
product: SC1=C=C=C(Br)[C@H]2OC[C@@H](Cl)[C@@H]12
reaction energy: -9.5 ± 0.8 kcal/mol
barrier: 34.3 ± 0.8 kcal/mol

reactant: ClC1C=COC1.SC#CC#CBr
product: SC(=C=C=C(Cl)Br)C1C=COC1
reaction energy: -29.7 ± 0.8 kcal/mol
barrier: 45.5 ± 0.9 kcal/mol


reactant: S=C[C@H]1C=C2OC[C@@H]1O2
product: [S-]/C=C/C=C1/OCC=[O+]1
reaction energy: -27.0 ± 2.1 kcal/mol
barrier: 20.4 ± 0.6 kcal/mol

reactant: S=C[C@H]1C=C2OC[C@@H]1O2
product: S/C=C1/C=C2OCC1O2
reaction energy: -5.1 ± 2.1 kcal/mol
barrier: 56.9 ± 2.1 kcal/mol


reactant: O=C(c1ccc(F)cc1)C1CO1
product: CC(=O)C(=O)c1ccc(F)cc1
reaction energy: -27.4 ± 0.8 kcal/mol
barrier: 56.9 ± 2.2 kcal/mol


reactant: C#CC=N.CC=C=NCN
product: C=N.CC(C#N)C=C=CN
reaction energy: -28.1 ± 0.7 kcal/mol
barrier: 20.9 ± 0.7 kcal/mol

reactant: C#CC=N.CC=C=NCN
product: C#C[C@H]1N[C@H](C)[C]N1CN
reaction energy: -6.4 ± 0.7 kcal/mol
barrier: 26.4 ± 0.7 kcal/mol

reactant: C#CC=N.CC=C=NCN
product: C=C/C(=N/CN)C(=C)C=N
reaction energy: -49.4 ± 0.7 kcal/mol
barrier: 35.2 ± 0.7 kcal/mol

reactant: C#CC=N.CC=C=NCN
product: CC(C=C=C=N)/C=N/CN
reaction energy: -26.2 ± 0.7 kcal/mol
barrier: 36.4 ± 0.7 kcal/mol


reactant: CN[C@H](/C(C)=C(/C)N)[C@@H](C)P
product: C/C(=C\[C@@H](C)P)[C@H](C)N.C=N
reaction energy: +21.5 ± 0.8 kcal/mol
barrier: 58.8 ± 0.8 kcal/mol

reactant: CN[C@H](/C(C)=C(/C)N)[C@@H](C)P
product: CCP.CN/C=C(/C)C(C)=N
reaction energy: +7.5 ± 0.8 kcal/mol
barrier: 59.9 ± 0.8 kcal/mol


reactant: C=C(C)C(C)N(C)Br
product: C=NBr.CC=C(C)C
reaction energy: +12.9 ± 0.6 kcal/mol
barrier: 49.6 ± 0.6 kcal/mol

reactant: C=C(C)C(C)N(C)Br
product: C=C(C)C1C[NH+]1C.[Br-]
reaction energy: -5.3 ± 0.6 kcal/mol
barrier: 58.4 ± 0.6 kcal/mol